Calculated relative energies of isomers, kcal/mol (gas phase, no zero-point energy; best shapes found; from a machine-learned potential, ±0.8 kcal/mol)

| isomer | energy |
|---|---|
| O=C(CCCO)Cc1cccs1 | 0.0 |
| OCCC/C(O)=C\c1cccs1 | 8.4 |
| OCCCC1=C[C@@H]2SC=C[C@@H]2O1 | 18.4 |
| C=C=CC(=S)CC(=O)CCCO | 44.4 |
| O=C(C=C=C/C=C\S)CCCO | 44.7 |
| O=C1C[C@@H](CO)[C@H]2C=C[C@H](C1)S2 | 70.6 |